Loss of ammonia, calculated (electronic energies, gas phase; products apart; closed-shell steps only; from a machine-learned potential, ±0.03 eV)

(reaction energy, barrier; eV)
CC1=C[C@@](N)(O)O[C@H](N)C1 | CC1=CC(=O)OC(N)C1.N | -0.04 | 1.72
C=C(C)SNC(C)(N)NCN | C=C(C)S/N=C(\C)NCN.N | 0.08 | 2.00
N[C@@H]1C=C([C@H](O)CF)[C@H](O)C1 | N.O[C@@H]1C=CC=C1[C@H](O)CF | 0.66 | 2.81
N=CC(/C=N/N)CO | N.N#CC(C=N)CO | -0.79 | 2.89
CCOC([SiH3])C(N)N | CCO/C([SiH3])=C\N.N | 0.40 | 2.93
CC(N)(CN)CON | C=C(CN)CON.N | 0.83 | 3.09
NNCC(O)CCS | N.N=CC(O)CCS | -0.48 | 3.11
C=C1CO[SiH2]CC1(C)N | C=C1CO[SiH2]CC1=C.N | 0.78 | 3.11
C[C@@]1(CCO)C[C@H](N)ON1 | CC1(CCO)C=CON1.N | 0.77 | 3.16
CO[C@@](C)(N)[C@H](C)CN | C=C(OC)C(C)CN.N | 0.63 | 3.19
N=C1CCCC1N | N.N=C1C=CCC1 | 0.49 | 3.22
CCC(N)C#CC(C)C | C/C=C/C#CC(C)C.N | 0.51 | 3.29